Easiest reactions found, calculated (gas phase, no zero-point energy; products apart, ions in contact; closed-shell steps only; from a machine-learned potential)

**C/[O+]=C(/O)CF**
* C[OH+]C(=O)CF, Ea = 50 ± 1 kcal/mol, reaction energy 14 ± 1 kcal/mol  ([1,3] hydrogen shift)

* * *

**CC(C)(C)[N+]#CCN**
* C=[NH2+].[C-]#[N+]C(C)(C)C, Ea = 18 ± 1 kcal/mol, reaction energy 9 ± 1 kcal/mol  (dissociation)
* C=[NH2+].CC(C)(C)C#N, Ea = 54 ± 1 kcal/mol, reaction energy -5 ± 1 kcal/mol
* CC(C)=[N+]=C(C)CN, Ea = 83 ± 1 kcal/mol, reaction energy -11 ± 1 kcal/mol  ([1,3] shift of a group)
* C.CC(C)=[N+]=C=CN, Ea = 84 ± 1 kcal/mol, reaction energy 25 ± 1 kcal/mol  (loss of methane)
* CC(C)(C)NC1=[NH+]C1, Ea = 87 ± 1 kcal/mol, reaction energy 14 ± 1 kcal/mol
* CC#[N+]C(C)(C)CN, Ea = 121 ± 2 kcal/mol, reaction energy -6 ± 1 kcal/mol

* * *

**OC1(CBr)CCOC1**
* OCC1(Br)CCOC1, Ea = 59 ± 1 kcal/mol, reaction energy 2 ± 1 kcal/mol
* Br/C=C1\CCOC1.O, Ea = 72 ± 1 kcal/mol, reaction energy 17 ± 1 kcal/mol  (loss of water)
* BrCC1=COCC1.O, Ea = 73 ± 1 kcal/mol, reaction energy 11 ± 1 kcal/mol  (loss of water)
* C=CC(O)(CO)CBr, Ea = 84 ± 1 kcal/mol, reaction energy 9 ± 1 kcal/mol
* CCOCC(=O)CBr, Ea = 86 ± 1 kcal/mol, reaction energy 9 ± 1 kcal/mol
* COCCC(=O)CBr, Ea = 87 ± 1 kcal/mol, reaction energy 8 ± 1 kcal/mol
* CBr.O=C1CCOC1, Ea = 91 ± 1 kcal/mol, reaction energy 14 ± 1 kcal/mol  (loss of bromomethane)